Isomers, calculated energies in kcal/mol (gas phase, no zero-point energy; best shapes found; from a machine-learned potential, ±0.6 kcal/mol)

| isomer | energy |
|---|---|
| C#C/N=C\C(Br)=N\C | 0 |
| CN1C=C=NC=C1Br | 7 |
| CN1C=C2N=CC21Br | 38 |
| CN1C#CN=CC1Br | 44 |

| isomer | energy |
|---|---|
| C#CC1(CN)COC(=C)C1 | 0 |
| C#CCC1(CN)C=COC1 | 2 |
| C#CCC1(CN)COC1=C | 18 |
| C#CCC(C#C)(CN)CO | 24 |

| isomer | energy |
|---|---|
| N=C1CCOC1CN | 0 |
| N=C(/C=C/N)CCO | 0 |
| CCOC(C#N)CN | 1 |
| N#CCCOCCN | 3 |
| NCC1=C(N)CCO1 | 3 |
| C=CC(=N)C(O)CN | 5 |

| isomer | energy |
|---|---|
| CCC(C(N)=O)/C(C)=N/F | 0 |
| CC/C(C(N)=O)=C(\C)NF | 10 |
| CCC(=C(\N)O)/C(C)=N/F | 13 |